Lowest calculated barriers found (electronic energies, gas phase; reactants and products apart; closed-shell steps only)

**C=C=C1OC1F.O=C1NN=C1F**

| product | barrier (kcal/mol) | reaction energy (kcal/mol) |
|---|---|---|
| C#C[C@@]1([C@]2(F)NNC2=O)O[C@H]1F | 21.5 ± 0.8 | -38.1 ± 0.9 |
| C#C[C@@]1([C@@]2(O)NN=C2F)O[C@H]1F | 28.5 ± 0.8 | -21.7 ± 0.8 |
| C=C[C@@]1(OC2=NN=C2F)O[C@@H]1F | 39.4 ± 0.9 | -15.2 ± 0.8 |
| C/C(OC1=NN=C1F)=C1\OC1F | 44.6 ± 0.8 | -6.1 ± 0.8 |

**CCC1(F)COCSC1**

| product | barrier (kcal/mol) | reaction energy (kcal/mol) |
|---|---|---|
| CCC1=CSCOC1.F | 62.7 ± 0.6 | 15.1 ± 0.7 |
| CCC(C)(F)CSC=O | 91.9 ± 2.1 | -9.0 ± 0.7 |
| CC[C@@]1(F)CO[C@H](S)C1 | 104.6 ± 2.1 | 0.1 ± 0.6 |

**CCCC(=O)C#CC(C)=O**

| product | barrier (kcal/mol) | reaction energy (kcal/mol) |
|---|---|---|
| C=CC.CC(=O)C=C=C=O | 49.7 ± 0.5 | 27.4 ± 0.4 |
| CC(=O)C1CCCC1=C=O | 63.9 ± 0.4 | -26.6 ± 0.4 |
| C#CC(C)=O.CCC=C=O | 82.8 ± 0.4 | 29.2 ± 0.4 |
| C#CC(=O)CCC.C=C=O | 84.2 ± 0.4 | 27.9 ± 0.4 |

**N#Cc1ccc(CC(N)([O-])F)cc1**

| product | barrier (kcal/mol) | reaction energy (kcal/mol) |
|---|---|---|
| N#C[C-]1C=CC(N)(CC(=O)F)C=C1 | 35.4 ± 0.9 | 19.4 ± 0.9 |

**CCN/C=C(\N=O)C1CC1**

| product | barrier (kcal/mol) | reaction energy (kcal/mol) |
|---|---|---|
| CC/N=C/C(=N\O)C1CC1 | 1.4 ± 0.7 | -9.4 ± 0.7 |

**C=CC#C/C(C)=C(/C)S**

| product | barrier (kcal/mol) | reaction energy (kcal/mol) |
|---|---|---|
| C=CC=C=C(C)C(C)=S | 30.9 ± 0.6 | -4.1 ± 0.6 |